Computed reactions and their energies (gas phase, electronic energies; products apart; closed-shell steps only; machine-learned potential, ±0.6 kcal/mol)

{
  "reactant": "C=C[C@@](C)(CC)[C@H](C)F",
  "reactions_kcal_mol": [
    {
      "product": "C=CC(C)(C=C)CC.F",
      "reaction_energy": 17.1,
      "type": "loss of hydrogen fluoride"
    },
    {
      "product": "C/C=C(/C)C(C)F.C=C",
      "reaction_energy": 24.5,
      "type": "loss of ethylene"
    }
  ]
}